Easiest reactions found, calculated (electronic energies, gas phase; reactants and products apart; closed-shell steps only; machine-learned potential, ±0.6 kcal/mol)

reaction, reaction energy, barrier (kcal/mol)
CN(C)CC(N)=O.P -> CN(C)CC(N)(O)P | +6.8 | 55.3
CN(C)CC(N)=O.P -> CN(C)CC(=O)P.N | +13.1 | 61.7
CN(C)CC(N)=O.P -> CN(C)CC(N)OP | +2.9 | 70.5
CN(C)CC(N)=O.P -> CN(C)CC=O.NP | +17.2 | 73.8
CC(=O)CCC(N)=O.P -> CC(O)(P)CCC(N)=O | -5.8 | 48.0
CC(=O)CCC(N)=O.P -> CC(=O)CCC(N)(O)P | +6.7 | 51.2
CC(=O)CCC(N)=O.P -> CC(CCC(N)=O)OP | -14.3 | 64.0
CC(=O)CCC(N)=O.P -> CC(=O)CCC(N)OP | +1.3 | 67.0
CC(=O)CCC(N)=O.P -> CC(=O)CCC=O.NP | +14.9 | 71.0
NC(=O)COC(F)(F)F.P -> NC(O)(P)COC(F)(F)F | +4.8 | 60.5
NC(=O)COC(F)(F)F.P -> NC(COC(F)(F)F)OP | -1.0 | 69.9
NC(=O)COC(F)(F)F.P -> NP.O=CCOC(F)(F)F | +17.0 | 74.8
NC(=O)COC(F)(F)F.P -> CC(N)=O.FC(F)(F)OP | -14.3 | 82.3
NC(=O)COC(F)(F)F.P -> O=C(COC(F)(F)F)NP.[H][H] | +9.8 | 89.1
CC(=O)Nc1ccc(C#N)cc1.P -> C.N#Cc1ccc(NC(=O)P)cc1 | +0.6 | 91.6
CC(C)CC(N)=O.P -> CC(C)CC(N)(O)P | +7.3 | 50.8
CC(C)CC(N)=O.P -> CC(C)CC(N)OP | -0.1 | 66.3
CC(C)CC(N)=O.P -> CC(C)CC=O.NP | +14.5 | 70.5
CC(C)CC(N)=O.P -> CC(C)CC(=O)NP.[H][H] | +8.8 | 78.7
COCCC(N)=O.P -> COCCC(N)(O)P | +6.6 | 52.6
COCCC(N)=O.P -> COCCC(N)OP | +0.5 | 70.8
COCCC(N)=O.P -> COCCC(=O)NP.[H][H] | +8.7 | 82.3
CC(=O)NN(C)C.P -> CN(C)NC(C)(O)P | +3.2 | 49.6
CC(=O)NN(C)C.P -> CC(NN(C)C)OP | -1.8 | 65.8
CC(=O)NNC(C)=O.P -> CC(=O)NNC(C)(O)P | -0.1 | 49.7
CC(=O)NNC(C)=O.P -> CC(=O)NN(P)C(C)=O.[H][H] | +10.6 | 77.4
NC(=O)CC(N)=O.P -> NC(=O)CC(N)(O)P | +5.5 | 53.5
NC(=O)CC(N)=O.P -> NC(=O)CC(N)OP | +0.6 | 62.3
NC(=O)CC(N)=O.P -> NC(=O)CC=O.NP | +16.3 | 70.3
NC(=O)CC(F)F.P -> NC(O)(P)CC(F)F | +5.1 | 51.3
NC(=O)CC(F)F.P -> NC(CC(F)F)OP | -3.3 | 66.1
NC(=O)CC(F)F.P -> NP.O=CCC(F)F | +15.6 | 72.5
CSCC(N)=O.P -> CSCC(N)(O)P | +5.3 | 51.8
CSCC(N)=O.P -> CSCC(N)OP | +1.8 | 64.1
CSCC(N)=O.P -> CSCC=O.NP | +14.9 | 72.0
CSCC(N)=O.P -> CSCC(=O)NP.[H][H] | +8.8 | 81.9
CC(=O)NC(C)(C)C.P -> CC(C)(C)NC(C)(O)P | +10.7 | 47.2
CC(=O)NC(C)(C)C.P -> CC(NC(C)(C)C)OP | +4.8 | 63.0
CC(=O)NC(C)(C)C.P -> CC(C)(C)NP.CC=O | +15.2 | 71.9
CC(=O)NC(C)(C)C.P -> C.CC(C)(C)NC(=O)P | +0.8 | 91.4